Calculated reactions, lowest barriers found (gas phase, electronic energies; reactants and products apart; closed-shell steps only; machine-learned potential)

reactant: CCC(C)(C)CC(C)S
product: C=CCC(C)(C)CC.S
barrier: 69.2 ± 0.7 kcal/mol
reaction energy: +19.9 ± 0.6 kcal/mol

reactant: CCC(C)(C)CC(C)S
product: CC=S.CCC(C)(C)C
barrier: 77.4 ± 0.6 kcal/mol
reaction energy: +19.3 ± 0.6 kcal/mol

reactant: CCC(C)(C)CC(C)S
product: C.CCC(C)(C)CC=S
barrier: 87.0 ± 2.1 kcal/mol
reaction energy: +17.2 ± 0.6 kcal/mol

reactant: C#CC=O.O=P(O)(O)O
product: C#CC(O)OP(=O)(O)O
barrier: 7.7 ± 0.6 kcal/mol
reaction energy: -10.8 ± 0.6 kcal/mol

reactant: C#CC=O.O=P(O)(O)O
product: O=P(O)(O)OC=C=CO
barrier: 32.1 ± 0.6 kcal/mol
reaction energy: -8.8 ± 0.6 kcal/mol

reactant: C#CC=O.O=P(O)(O)O
product: O=C=C=CP(O)(O)(O)O
barrier: 51.8 ± 0.7 kcal/mol
reaction energy: +19.9 ± 0.7 kcal/mol